Calculated reaction energies (electronic energies, gas phase; reactants and products apart; machine-learned potential, ±0.6 kcal/mol)

C/C=C1/C(=N)N=C1C
→ CC#N.CC=C=C=N: energy change 24.8 kcal/mol
→ C/C=C(/C#N)C(C)=N: energy change -20.2 kcal/mol


CC1NC(=O)O1.NCC(F)C12[CH-][S+]1O2
→ C[C@H]1OC(=O)N1[C@]1([C@@H](F)CN)CSO1: energy change -25.1 kcal/mol


C#COC(=N)Cl.N/C=C1\CCS1
→ N=CC1(/C=C/OC(=N)Cl)CCS1: energy change -56.8 kcal/mol
→ C=C(OC(=N)Cl)C1(C=N)CCS1: energy change -57.0 kcal/mol


CC(C)OC(O)(Cl)Br
→ Br.CC(C)OC(=O)Cl: energy change -8.9 kcal/mol
→ CC(C)OC(=O)Br.Cl: energy change -9.9 kcal/mol
→ CC(C)O.O=C(Cl)Br: energy change 6.0 kcal/mol